Easiest reactions found, calculated (gas phase, no zero-point energy; products apart; closed-shell steps only; from a machine-learned potential)

{
 "reactant": "N#Cc1ccc(CSSCc2ccco2)cc1",
 "reactions_kj_mol": [
  {
   "product": "N#Cc1ccc(C=S)cc1.SCc1ccco1",
   "barrier": 299,
   "reaction_energy": 121,
   "error": 5
  }
 ]
}

* * *

{
 "reactant": "CO/C(=C\\SCN)CN",
 "reactions_kj_mol": [
  {
   "product": "C=N.COC(C=S)CN",
   "barrier": 175,
   "reaction_energy": 97,
   "error": 3
  },
  {
   "product": "C=N.CO/C(=C\\S)CN",
   "barrier": 208,
   "reaction_energy": 85,
   "error": 3
  },
  {
   "product": "C=N.CO/C=C\\SCN",
   "barrier": 441,
   "reaction_energy": 94,
   "error": 3
  }
 ]
}

* * *

{
 "reactant": "C=C(C)CSSCC#CC",
 "reactions_kj_mol": [
  {
   "product": "C=C(C)CS.CC#CC=S",
   "barrier": 282,
   "reaction_energy": 115,
   "error": 3
  },
  {
   "product": "C=C(C)C=S.CC#CCS",
   "barrier": 294,
   "reaction_energy": 105,
   "error": 3
  }
 ]
}

* * *

{
 "reactant": "C=C=NC(C)(CC)OC=C",
 "reactions_kj_mol": [
  {
   "product": "C=C(CC=O)/N=C(\\C)CC",
   "barrier": 117,
   "reaction_energy": -101,
   "error": 3,
   "type": "[3,3] sigmatropic shift"
  },
  {
   "product": "C=COC(=C)CC.CC#N",
   "barrier": 164,
   "reaction_energy": -27,
   "error": 3
  },
  {
   "product": "C=C=N/C(C)=C\\C.CC=O",
   "barrier": 192,
   "reaction_energy": 22,
   "error": 3,
   "type": "loss of acetaldehyde"
  },
  {
   "product": "C=C=N/C(C)=C/C.CC=O",
   "barrier": 194,
   "reaction_energy": 26,
   "error": 3,
   "type": "loss of acetaldehyde"
  },
  {
   "product": "C=C=N/C(C)=C\\C.C=CO",
   "barrier": 251,
   "reaction_energy": 61,
   "error": 3
  },
  {
   "product": "C=C=N.C=COC(=C)CC",
   "barrier": 252,
   "reaction_energy": 90,
   "error": 3
  }
 ]
}

* * *

{
 "reactant": "CBCC(C)(O)OC",
 "reactions_kj_mol": [
  {
   "product": "CBCC(C)=O.CO",
   "barrier": 187,
   "reaction_energy": 44,
   "error": 2,
   "type": "loss of methanol"
  },
  {
   "product": "C[OH+][BH-](C)CC(C)=O",
   "barrier": 190,
   "reaction_energy": -64,
   "error": 2
  },
  {
   "product": "C.CBCC(=O)OC",
   "barrier": 332,
   "reaction_energy": -23,
   "error": 3,
   "type": "loss of methane"
  }
 ]
}

* * *

{
 "reactant": "C[C@H]1S[C@]1(C)P",
 "reactions_kj_mol": [
  {
   "product": "CC(=P)C(C)S",
   "barrier": 209,
   "reaction_energy": 11,
   "error": 2
  }
 ]
}

* * *

{
 "reactant": "CC(NCON)/C(O)=N\\PS",
 "reactions_kj_mol": [
  {
   "product": "CC(NCON)/C(O)=[NH+]\\P[S-]",
   "barrier": 129,
   "reaction_energy": 23,
   "error": 3,
   "type": "[1,3] hydrogen shift"
  }
 ]
}

* * *

{
 "reactant": "C=C(C)/C(C)=N\\C=N",
 "reactions_kj_mol": [
  {
   "product": "CC(C)=C(C)N=C=N",
   "barrier": 151,
   "reaction_energy": -32,
   "error": 2,
   "type": "[1,5] hydrogen shift"
  },
  {
   "product": "CC1=C(C)N=CNC1",
   "barrier": 157,
   "reaction_energy": -72,
   "error": 2,
   "type": "ring closure (ring of 6)"
  },
  {
   "product": "C#N.C=C(C)C(C)=N",
   "barrier": 246,
   "reaction_energy": 24,
   "error": 2,
   "type": "loss of hydrogen cyanide"
  },
  {
   "product": "C=C(C)C(=C)NC=N",
   "barrier": 274,
   "reaction_energy": -3,
   "error": 2,
   "type": "[1,3] hydrogen shift"
  },
  {
   "product": "CC1=NC=NC1(C)C",
   "barrier": 299,
   "reaction_energy": -100,
   "error": 2
  }
 ]
}